Computed reactant, transition state and product (gas phase, no zero-point energy; machine-learned potential, ±0.5 kcal/mol)

OC/C=C\Oc1ccccc1 → O=C/C=C/O.c1ccccc1

Start (Å)
C 1.13 0.87 -0.74
C 2.07 0.45 -1.59
C 1.89 -0.65 -2.57
O 3.05 -1.48 -2.50
O -0.14 0.36 -0.77
C -0.80 0.30 0.43
C -2.19 0.34 0.37
C -2.93 0.26 1.55
C -2.28 0.15 2.78
C -0.90 0.10 2.82
C -0.15 0.17 1.65
H 1.29 1.68 -0.04
H 3.03 0.95 -1.57
H 0.99 -1.22 -2.33
H 1.78 -0.24 -3.58
H 2.95 -2.19 -3.14
H -2.67 0.44 -0.59
H -4.01 0.30 1.50
H -2.86 0.09 3.69
H -0.39 0.00 3.77
H 0.93 0.11 1.68

Saddle point (Å), 64 kcal/mol above the start
C 1.29 1.93 -0.82
C 2.04 0.96 -1.44
C 1.31 -0.20 -1.82
O 2.04 -1.34 -2.03
O 0.02 1.74 -0.65
C -0.35 0.18 0.16
C -1.67 -0.19 -0.11
C -2.46 -0.67 0.93
C -1.96 -0.75 2.23
C -0.66 -0.34 2.48
C 0.15 0.15 1.46
H 1.75 2.79 -0.35
H 3.12 0.96 -1.43
H 0.49 -0.28 -0.71
H 0.44 -0.07 -2.46
H 1.48 -2.01 -2.42
H -2.07 -0.10 -1.11
H -3.48 -0.97 0.73
H -2.59 -1.10 3.03
H -0.26 -0.37 3.49
H 1.16 0.49 1.65

Product (Å), -4 kcal/mol from the start
C 1.63 1.47 -2.15
C 2.06 0.18 -1.61
C 1.11 -0.66 -1.16
O 1.38 -1.86 -0.63
O 0.48 1.84 -2.26
C -0.91 1.33 0.72
C -2.01 0.58 0.29
C -2.19 -0.72 0.75
C -1.27 -1.28 1.63
C -0.17 -0.54 2.05
C 0.01 0.77 1.60
H 2.44 2.15 -2.47
H 3.11 -0.04 -1.54
H -0.77 2.33 0.34
H 0.07 -0.37 -1.23
H 0.58 -2.19 -0.23
H -2.71 1.02 -0.40
H -3.05 -1.29 0.43
H -1.41 -2.29 2.00
H 0.54 -0.97 2.75
H 0.86 1.34 1.92

Bond lengths, start to saddle to product (Å; atoms in order): C3-H14 1.09, 1.38, 3.83; O5-C6 1.37, 1.79, 3.33; C6-H14 3.63, 1.30, 1.08


NCC(=O)O.[Cl-] → NCCl.O=[C-]O (substitution at carbon)

Start (Å)
C -0.06 -1.20 0.30
C 0.46 0.20 0.62
O 1.01 0.43 1.67
O 0.26 1.04 -0.37
N -1.03 -1.33 -0.78
H 0.81 -1.81 0.07
H -0.48 -1.60 1.22
H 0.61 1.99 -0.22
H -0.66 -0.84 -1.58
H -1.85 -0.80 -0.53
Cl 1.09 3.81 -0.35

Saddle point (Å), 73 kcal/mol above the start
C -0.44 -0.93 0.44
C -0.19 1.70 0.26
O -0.39 2.88 0.45
O 0.60 1.46 -0.98
N 0.78 -1.11 -0.00
H -1.20 -0.60 -0.25
H -0.66 -0.98 1.48
H 0.73 2.36 -1.33
H 1.52 -1.25 0.66
H 1.02 -0.67 -0.87
Cl -1.56 -3.13 0.44

Product (Å), 66 kcal/mol from the start
C -0.53 -1.35 0.49
C -0.24 2.03 0.18
O -0.29 3.24 0.11
O 0.50 1.45 -0.99
N 0.78 -1.24 -0.01
H -1.21 -0.71 -0.06
H -0.65 -1.18 1.56
H 0.74 2.23 -1.51
H 1.47 -1.32 0.72
H 0.88 -0.35 -0.48
Cl -1.22 -3.07 0.28

Changing bonds at start, saddle and product (Å; atoms numbered as listed): C1-C2 1.53, 2.65, 3.40; C1-Cl11 5.18, 2.47, 1.86